Computed reactions, easiest found (gas phase, no zero-point energy; products apart; closed-shell steps only; machine-learned potential)

Reactions of CO[C@](C)(CO)[C@H]1C[C@H]1C
  C/C(CO)=C1/CC1C.CO   Ea = 68 ± 1 kcal/mol, reaction energy 24 ± 1 kcal/mol  (loss of methanol)
  COC(C)(C=C(C)C)CO   Ea = 71 ± 2 kcal/mol, reaction energy -11 ± 1 kcal/mol
  C=C(CC)C(C)(CO)OC   Ea = 82 ± 1 kcal/mol, reaction energy -8 ± 1 kcal/mol

---

Reactions of CSC1(C(C)F)CC1
  C=CC1(SC)CC1.F   Ea = 58 ± 1 kcal/mol, reaction energy 17 ± 1 kcal/mol  (loss of hydrogen fluoride)
  C=C[C@H](SC)[C@H](C)F   Ea = 67 ± 1 kcal/mol, reaction energy -3 ± 1 kcal/mol
  C/C=C(\SC)C(C)F   Ea = 67 ± 1 kcal/mol, reaction energy -5 ± 1 kcal/mol
  C/C=C(/SC)C(C)F   Ea = 68 ± 2 kcal/mol, reaction energy -4 ± 1 kcal/mol
  CC/C(SC)=C(/C)F   Ea = 73 ± 2 kcal/mol, reaction energy -7 ± 1 kcal/mol
  C/C=C(\CCF)SC   Ea = 75 ± 1 kcal/mol, reaction energy -2 ± 1 kcal/mol
  CC(F)=C1CC1.CS   Ea = 88 ± 2 kcal/mol, reaction energy 35 ± 1 kcal/mol  (loss of methanethiol)